Isomers, calculated energies in kJ/mol (gas phase, electronic energies; best shapes found; ±3 kJ/mol)

isomer,energy
C[C@@]1(Cl)N[C@H](CN)CS1,0
C/C(Cl)=N/C(CN)CS,34
C=C(CN)NC(C)(S)Cl,78
C=C(Cl)NC(CN)CS,79
CC1(Cl)N[C-](C[NH3+])CS1,270

isomer,energy
Cc1sccc1Cl,0
C=C1SCC=C1Cl,68
C=C/C(Cl)=C1/CS1,178
C=CC1(Cl)SC1=C,197
C=CC1(Cl)CC1=S,244

isomer,energy
CC(=O)/C(S)=C(/N)CCN,0
C/C(O)=C(\S)C(=N)CCN,24
C/C(O)=C(S)/C(N)=C/CN,54
C[C@@]1(O)S[C@@H]1/C(N)=C/CN,59
C[C@@]1(O)C(S)=C(N)[C@@H]1CN,72

isomer,energy
N=CCCNC1=NC1,0
N=CCC/N=C1/CN1,20
NC1CCN1C1=NC1,39
NC1CCN1C1=CN1,190